[R]CC(=O)CC#N ([1,3] hydrogen shift): calculated barriers for 5 substituents R (gas phase, no zero-point energy; closed-shell steps only; lowest routes found; ±2 kJ/mol)

R = aminomethyl: N#CCC(=O)CCN → N#CC/C(O)=C\CN

| R | barrier (kJ/mol) | reaction energy (kJ/mol) |
|---|---|---|
| formyl | 258 | 20 |
| trifluoromethyl | 280 | 44 |
| chloro | 287 | 42 |
| H | 295 | 42 |
| aminomethyl | 296 | 52 |